Isomers, calculated energies in kcal/mol (electronic energies, gas phase; best shapes found; ±0.6 kcal/mol)

| isomer | energy |
|---|---|
| CC(=O)C1=CSC1CO | 0 |
| CC(CO)C(=C=O)C=S | 5 |
| CC(=O)/C(C=S)=C\CO | 7 |
| C=C(O)C1=CSC1CO | 14 |
| CC1=C(C=S)C(CO)O1 | 19 |
| C/C(O)=C1\C=[S+][C-]1CO | 40 |

| isomer | energy |
|---|---|
| CC(=O)Cc1cc(P(C)C)no1 | 0 |
| C=C(O)Cc1cc(P(C)C)no1 | 11 |
| CC(=O)[C@H]1[C@@H]2ON=C(P(C)C)[C@@H]21 | 25 |
| C[C@H]1C=C2ON=C(P(C)C)[C@H]2O1 | 36 |

| isomer | energy |
|---|---|
| NCC(F)(F)N=O | 0 |
| NC[N+]([O-])=C(F)F | 13 |
| [NH2+]=CC(F)(F)N[O-] | 17 |

| isomer | energy |
|---|---|
| CC(=O)C(C)(C)C#N | 0 |
| C=C(O)C(C)(C)C#N | 12 |
| CC1(C)C(=N)C=C1O | 29 |